Computed reactions and their energies (gas phase, electronic energies; products apart; ±2 kJ/mol)

reaction, reaction energy (kJ/mol)
C/C(=C\N)N(S)C=O>>C[C@H]1[C@@H](N)OC=[N+]1[S-]  13
C/C(=C\N)N(S)C=O>>C/C(=N\S)C(N)C=O  18
C/C(=C\N)N(S)C=O>>C=C1C(N)OCN1S  48
NS(=O)(=O)C[SiH3]>>C=S(N)(=O)O[SiH3]  102
NS(=O)(=O)C[SiH3]>>N=S(=O)(O)C[SiH3]  99
NS(=O)(=O)C[SiH3]>>NS(=O)(O)=C[SiH3]  166
NS(=O)(=O)C[SiH3]>>N=[SH](=O)C[SiH2]O  -3
SC[O+]=C=C1[BH2-]C1>>C=S.[O+]#CC1[BH2-]C1  -54
SC[O+]=C=C1[BH2-]C1>>SC/[O+]=C1/[BH-]2CC21  -121
SC[O+]=C=C1[BH2-]C1>>C=S.[OH+]=C=C1[BH2-]C1  78
SC[O+]=C=C1[BH2-]C1>>BC/C=C1/OCS1  -85
N#CCCS(N)(=O)=O>>N#CCCS(=N)(=O)O  98
N#CCCS(N)(=O)=O>>C=CC#N.NS(=O)O  122
N#CCCS(N)(=O)=O>>N=C1CCS(=N)(=O)O1  107
N#CCCS(N)(=O)=O>>N#CCC=S(N)(=O)O  197
N#CCCS(N)(=O)=O>>CCC#N.N=S(=O)=O  148
N#CCCS(N)(=O)=O>>N=C=CCS(N)(=O)=O  104